Computed reactions, easiest found (gas phase, electronic energies; reactants and products apart; closed-shell steps only; from a machine-learned potential)

**C/C(C#N)=N\C(C)O**
- CC(=N)C#N.CC=O: activation energy 46 ± 1 kcal/mol   energy change 11 ± 1 kcal/mol

**O=C=C(CS)CS**
- O=C1SCC1CS: activation energy 46 ± 1 kcal/mol   energy change -20 ± 1 kcal/mol
- [O+]#CC(C[S-])CS: activation energy 46 ± 1 kcal/mol   energy change 35 ± 2 kcal/mol
- C=S.OC#CCS: activation energy 62 ± 1 kcal/mol   energy change 58 ± 1 kcal/mol
- O=C/C(=C/S)CS: activation energy 62 ± 1 kcal/mol   energy change -8 ± 1 kcal/mol
- OC1=C(CS)CS1: activation energy 69 ± 1 kcal/mol   energy change 2 ± 1 kcal/mol

**COC(C)(CN)C(C)=C=CN**
- C=O.CC(/C=C\N)=C(/C)CN: activation energy 41 ± 1 kcal/mol   energy change -3 ± 1 kcal/mol
- C=N.CO/C(C)=C(C)/C=C/N: activation energy 44 ± 1 kcal/mol   energy change 6 ± 1 kcal/mol
- COC(C)(CN)/C(C)=C/C=N: activation energy 54 ± 1 kcal/mol   energy change -14 ± 1 kcal/mol
- C=C(/[C-]=C\[NH3+])C(C)(CN)OC: activation energy 64 ± 1 kcal/mol   energy change 55 ± 1 kcal/mol

**C=C(N)COP.COC(N)CN**
- CO[C@](N)(CN)C[C@@H](N)COP: activation energy 96 ± 1 kcal/mol   energy change -16 ± 1 kcal/mol

**C[C@H]1/C(=C\F)[C@@H]1[SiH2]O**
- C/C=C1/[C@H](F)[C@@H]1[SiH2]O: activation energy 41 ± 2 kcal/mol   energy change 0 ± 1 kcal/mol
- C/C=C1\[C@H](F)[C@@H]1[SiH2]O: activation energy 43 ± 2 kcal/mol   energy change 0 ± 1 kcal/mol
- CC1C=C1CF.O=[SiH2]: activation energy 55 ± 1 kcal/mol   energy change 62 ± 1 kcal/mol
- CC1C/C1=C/F.O=[SiH2]: activation energy 66 ± 1 kcal/mol   energy change 48 ± 1 kcal/mol

**B/C=C(/CC)NOCC**
- BCC(=N)CC.CC=O: activation energy 35 ± 1 kcal/mol   energy change -23 ± 1 kcal/mol
- C/C=[O+]/[BH2-]CC(=N)CC: activation energy 35 ± 1 kcal/mol   energy change -39 ± 1 kcal/mol

**C[C@]1(P)/C(=C\Br)S[C@H]2C[C@H]21**
- C[C@]12P[C@@]1(CBr)S[C@H]1C[C@H]12: activation energy 49 ± 2 kcal/mol   energy change -4 ± 1 kcal/mol
- CC(P)(C(=S)CBr)C1C=C1: activation energy 68 ± 1 kcal/mol   energy change 43 ± 1 kcal/mol
- C=C1CC(C)(P)/C(=C\Br)S1: activation energy 69 ± 2 kcal/mol   energy change -9 ± 1 kcal/mol
- CC(P)(/C(S)=C\Br)C1C=C1: activation energy 91 ± 2 kcal/mol   energy change 50 ± 1 kcal/mol

**C[SiH2]C(O)O.NCC1C=C1**
- C[Si@H](C(O)O)[C@@H]1C[C@H]1CN: activation energy 42 ± 1 kcal/mol   energy change -65 ± 1 kcal/mol

**CSC1C(=O)NC([O-])=C1C**
- CSC1(C)C=C([O-])NC1=O: activation energy 48 ± 1 kcal/mol   energy change -2 ± 1 kcal/mol
- CSC1C(O)=NC([O-])=C1C: activation energy 55 ± 1 kcal/mol   energy change 20 ± 1 kcal/mol
- CS[C@H]1C([O-])=NC(=O)[C@H]1C: activation energy 64 ± 1 kcal/mol   energy change -14 ± 1 kcal/mol

**CC1=[N+](C)[BH2-]C(C)(CN)C1=O**
- C=N.CC1=C(O)C(C)=[N+](C)[BH2-]1: activation energy 36 ± 1 kcal/mol   energy change 26 ± 1 kcal/mol
- C.CC1=NBC(C)(CN)C1=O: activation energy 91 ± 1 kcal/mol   energy change 10 ± 1 kcal/mol